Calculated reaction energies (electronic energies, gas phase; relative to separate molecules; ±0.8 kcal/mol)

**C=CO[SiH2]C.CC(C=N)C=N**

| product | reaction energy (kcal/mol) |
|---|---|
| C[SiH2]OC(C)N/C=C(/C)C=N | -31.4 |
| C=CO[Si@@H](C)NC[C@@H](C)C=N | -43.3 |
| C[SiH2]OCC/N=C/C(C)C=N | -17.9 |